Computed reactions and barriers (gas phase, electronic energies; relative to the pair in contact; products in contact; closed-shell steps only; from a machine-learned potential)

N#CC[CH2:1][Cl:2].N#C[CH2-:3]>>N#CC[CH2:1][CH2:3]C#N.[Cl-:2]
broken C1–Cl2; formed C1–C3
energy change -211 ± 2 kJ/mol, barrier 41 ± 2 kJ/mol

N#C[CH2-:4].N#C[CH2:1][CH2:2][Cl:3]>>N#C[CH3:4].N#C[CH:1]=[CH2:2].[Cl-:3]
broken C1–H5, C2–Cl3; formed H5–C4
energy change -146 ± 2 kJ/mol, barrier 58 ± 2 kJ/mol

N#CC[CH2:1][Cl:2].[CH2-]C#[N:3]>>C=C=[N:3][CH2:1]CC#N.[Cl-:2]
broken C1–Cl2; formed C1–N3
energy change -76 ± 2 kJ/mol, barrier 70 ± 3 kJ/mol

* * *

N#CC[CH2:1][c:2]1ccccc1.[O-]P(O)(=[O:3])[OH:4]>>N#CC[CH3:1].[O-]P(O)([O:3][c:2]1ccccc1)=[O:4]
broken C1–C2, O4–H5; formed C1–H5, C2–O3
energy change 30 ± 4 kJ/mol, barrier 342 ± 4 kJ/mol

* * *

C=C(C)[CH2:1]C#[N:2].[Br-]>>C=C(C)[CH:1]=C=[NH:2].[Br-]
broken C1–H3; formed N2–H3
energy change 98 ± 2 kJ/mol, barrier 186 ± 2 kJ/mol

C=C(C)[CH2:1][C:2]#N.[Br-:3]>>C=C(C)[CH2:1][Br:3].N#[C-:2]
broken C1–C2; formed C1–Br3
energy change 185 ± 3 kJ/mol, barrier 219 ± 2 kJ/mol

C=[C:2](C)[CH2:1]C#N.[Br-:3]>>C=[C:2](C)[Br:3].N#C[CH2-:1]
broken C1–C2; formed C2–Br3
energy change 263 ± 2 kJ/mol, barrier 318 ± 3 kJ/mol

C[C:2]([CH2:1]C#N)=[CH2:3].[Br-]>>C[C:2]#[CH:3].N#C[CH3:1].[Br-]
broken C1–C2, C3–H4; formed C1–H4
energy change 126 ± 2 kJ/mol, barrier 432 ± 2 kJ/mol

* * *

C([CH2:1]C1CC1)#[N:2].C[C:3]#[O+:4]>>C[C:3]([N:2]=C=[CH:1]C1CC1)=[OH+:4]
broken C1–H5; formed N2–C3, H5–O4
energy change 48 ± 3 kJ/mol, barrier 156 ± 3 kJ/mol

* * *

N#C[CH2-:2].N#C[CH2:1]Oc1ccccc1>>N#C[CH-:1]Oc1ccccc1.N#C[CH3:2]
broken C1–H3; formed H3–C2
energy change -9 ± 4 kJ/mol, barrier 37 ± 4 kJ/mol

N#CCOc1cccc[cH:1]1.N#C[CH2-:2]>>N#CCOc1cccc[c-:1]1.N#C[CH3:2]
broken C1–H3; formed H3–C2
energy change 54 ± 4 kJ/mol, barrier 76 ± 4 kJ/mol

C(COc1ccccc1)#[N:1].N#C[CH2-:2]>>N#C[CH2:2]/[N:1]=[C-]\COc1ccccc1
formed N1–C2
energy change 136 ± 4 kJ/mol, barrier 147 ± 4 kJ/mol

* * *

N#C[CH2-:2].N#C[CH2:1]c1ccco1>>N#C[CH-:1]c1ccco1.N#C[CH3:2]
broken C1–H3; formed H3–C2
energy change -71 ± 3 kJ/mol, barrier 25 ± 3 kJ/mol

N#CCc1occ[cH:1]1.N#C[CH2-:2]>>N#CCc1occ[c-:1]1.N#C[CH3:2]
broken C1–H3; formed H3–C2
energy change 61 ± 3 kJ/mol, barrier 82 ± 3 kJ/mol

N#CCc1occ[cH:1]1.N#C[CH2-:2]>>N#CC[C-]1OC=C[CH:1]1[CH2:2]C#N
formed C1–C2
energy change 70 ± 3 kJ/mol, barrier 115 ± 3 kJ/mol

N#CCc1c[cH:1]co1.N#C[CH2-:2]>>N#CCC1=C[CH:1]([CH2:2]C#N)[CH-]O1
formed C1–C2
energy change 99 ± 3 kJ/mol, barrier 144 ± 3 kJ/mol